Addition, calculated (gas phase, electronic energies; relative to separate molecules; closed-shell steps only; ±0.03 eV)

barrier in eV
FC1(Cl)C=CC1.N=CSO>>N=CSO[C@@H]1CC[C@@]1(F)Cl  2.03
C/C=C/C(N)P.C=C1[C@@H]2O[C@]12C>>C=C1[C@@H]2O[C@]12C[C@@H](C)C[C@@H](N)P  3.74
C=C(O)N(C)C.NO/C(O)=N\O>>CN(C)C(C)(O)O/N=C(/O)ON  0.77
N=C=C1CC1=O.NC(N=O)OCC(=O)C=O>>N=C(C1=C(O)C1)[C@@H](O[C@H](N)N=O)C(=O)C=O  2.99
O=C1[C@H]2S[C@@H]12.OC1=NSCN1>>OC1=NSCN1[C@]1(O)[C@@H]2S[C@@H]21  1.11
CB(C)N.CC(Br)=C=N>>CB(C)NC(=N)C(C)Br  2.12
NC1=CNOC1.O=CC1NO1>>N[C@@]1([C@@H](O)[C@@H]2NO2)C=NOC1  0.69
FC1(Cl)C=CC1.N=CSO>>N=CSO[C@@H]1CC[C@]1(F)Cl  2.15
C=C(C)/C=N\Cl.N=C(O)C(N)=O>>CC(C)(/C=N\Cl)OC(=N)C(=N)O  1.82
CN(C)[SiH2]Cl.O=C=C1OCO1>>CN(C)[SiH](Cl)C1(C=O)OCO1  0.32